Computed activation energies (gas phase, no zero-point energy; machine-learned potential, ±0.02 eV)

Reactions of C=C(C)[Si@]1(CS)N[C@H]1C

| product | barrier (eV) | kind |
|---|---|---|
| C=C[Si](N)(CS)C(=C)C | 2.37 |  |

Reactions of C[SiH2]CC(N)CBr

| product | barrier (eV) | kind |
|---|---|---|
| C[SiH2]CC(C)=[NH2+].[Br-] | 1.87 | loss of bromide |
| Br.C=C(N)C[SiH2]C | 2.55 | loss of hydrogen bromide |
| C[C@H](N)C[Si@H](C)Br | 2.92 |  |
| C[SiH2]/C=C/CBr.N | 2.92 | loss of ammonia |
| CBr.C[SiH2]/C=C\N | 3.61 | loss of bromomethane |
| CBr.C[SiH2]/C=C/N | 3.80 | loss of bromomethane |